Computed reactions, easiest found (gas phase, no zero-point energy; products apart; ±3 kJ/mol)

NC(=O)C(CBr)CC=O
  N[C@@]1(O)OC=C[C@@H]1CBr   barrier 182 kJ/mol, energy change +76 kJ/mol
  N=C(O)C(CBr)CC=O   barrier 204 kJ/mol, energy change +60 kJ/mol  ([1,3] hydrogen shift)
  O=C1N[C@@H](O)C[C@@H]1CBr   barrier 208 kJ/mol, energy change -23 kJ/mol
  NC1=C(CBr)CC(O)O1   barrier 214 kJ/mol, energy change +66 kJ/mol
  N=C1O[C@@H](O)C[C@@H]1CBr   barrier 226 kJ/mol, energy change +40 kJ/mol
  Br.C=C(CC=O)C(N)=O   barrier 252 kJ/mol, energy change +94 kJ/mol  (loss of hydrogen bromide)
  NC(=O)C(/C=C/O)CBr   barrier 303 kJ/mol, energy change +44 kJ/mol  ([1,3] hydrogen shift)
  N=C=O.O=CCCCBr   barrier 364 kJ/mol, energy change +74 kJ/mol  (loss of isocyanic acid)
CC1=[NH+]C([N+](=O)[O-])C=C1
  Cc1ccc([N+](=O)O)[nH]1   barrier 195 kJ/mol, energy change -33 kJ/mol  ([1,3] hydrogen shift)
  C=C1C=CC([N+](=O)[O-])[NH2+]1   barrier 319 kJ/mol, energy change +60 kJ/mol